Computed reactions and barriers (gas phase, no zero-point energy; products apart; closed-shell steps only; from a machine-learned potential, ±0.6 kcal/mol)

C/C([OH:1])=[O+:2]\C[Si](C)(C)C>>CC(=[O:1])[OH+:2]C[Si](C)(C)C
broken O1-H3; formed O2-H3
ΔE = 18.3 kcal/mol, barrier 48.6 kcal/mol

CC#CC[CH:1](C)[CH2:2][Cl:3]>>CC#CC[C:1](C)=[CH2:2].[ClH:3]
broken C1-H4, C2-Cl3; formed Cl3-H4
ΔE = 18.3 kcal/mol, barrier 61.1 kcal/mol

C[C:1]#C[CH2:2][CH:3](CCl)[CH3:4]>>C[CH:1]=C=[CH2:2].ClC[CH:3]=[CH2:4]
broken C2-C3, C4-H5; formed C1-H5
ΔE = 30.4 kcal/mol, barrier 63.2 kcal/mol

C[C:1]#C[CH2:2][CH:3](C)[CH2:4]Cl>>C/[CH:3]=[CH:4]/Cl.C[CH:1]=C=[CH2:2]
broken C2-C3, C4-H5; formed C1-H5
ΔE = 28.7 kcal/mol, barrier 63.5 kcal/mol